Addition, calculated (electronic energies, gas phase; relative to the pair in contact; from a machine-learned potential, ±0.03 eV)

(reaction energy; eV)
C=[N+]([O-])[O-].COC(=O)/C=C/C(F)F>>COC([O-])(/C=C/C(F)F)C[N+](=O)[O-]  0.05
F.[C-]#CC(=O)OC>>C#CC([O-])(F)OC  0.56
F.[C-]#CC(=O)OC>>COC([O-])=C=CF  0.34
C=[N+]([O-])[O-].COC(=O)/C=C/C(F)F>>C=[N+]([O-])OC(/C=C(\[O-])OC)C(F)F  0.32